Calculated start, saddle point and product (gas phase, no zero-point energy; machine-learned potential, ±0.6 kcal/mol)

CCO/C(S)=C(/C)CC → CCC(C)=C=S.CCO (loss of ethanol)

Start (Å)
C 0.3 -2.9 -1.5
C -0.2 -2.2 -0.3
O -0.5 -0.8 -0.7
C -1.0 -0.0 0.3
S -2.7 -0.4 0.7
C -0.2 0.9 0.8
C -0.8 1.9 1.8
C 1.2 1.1 0.5
C 1.4 2.1 -0.7
H 0.6 -3.9 -1.3
H -0.4 -2.9 -2.3
H 1.2 -2.4 -1.9
H 0.5 -2.1 0.5
H -1.1 -2.6 0.1
H -3.1 -0.5 -0.5
H -0.5 2.9 1.6
H -1.9 1.9 1.9
H -0.4 1.7 2.8
H 1.6 0.1 0.1
H 1.8 1.4 1.3
H 0.9 1.7 -1.6
H 0.9 3.1 -0.4
H 2.4 2.2 -0.9

Saddle point (Å), 38 kcal/mol above the start
C 0.1 -3.0 -1.5
C -0.2 -2.1 -0.3
O -0.7 -0.8 -0.8
C -1.2 0.1 0.2
S -2.9 -0.1 0.2
C -0.3 0.9 0.8
C -0.7 1.9 1.9
C 1.2 1.0 0.4
C 1.4 2.2 -0.5
H 0.4 -3.9 -1.1
H -0.9 -3.2 -2.0
H 0.8 -2.5 -2.2
H 0.7 -1.8 0.2
H -1.0 -2.4 0.4
H -1.9 -0.9 -1.0
H -0.5 2.9 1.6
H -1.8 1.8 2.1
H -0.2 1.6 2.8
H 1.5 0.1 -0.1
H 1.8 1.1 1.3
H 0.9 2.1 -1.4
H 1.1 3.1 -0.0
H 2.5 2.3 -0.8

Product (Å), +15 kcal/mol from the start
C -0.1 -3.5 -1.5
C 0.7 -2.3 -1.0
O 0.6 -1.2 -1.9
C -1.5 0.3 0.6
S -2.5 -0.8 -0.0
C -0.7 1.2 1.1
C -1.2 2.2 2.1
C 0.8 1.2 0.6
C 1.1 2.6 0.0
H -0.0 -4.4 -0.8
H -1.2 -3.3 -1.5
H 0.1 -3.8 -2.5
H 1.7 -2.6 -1.0
H 0.4 -2.1 0.0
H -0.3 -0.9 -1.9
H -1.2 3.2 1.7
H -2.2 2.0 2.4
H -0.5 2.2 3.0
H 1.0 0.4 -0.1
H 1.4 1.1 1.5
H 0.5 2.8 -0.9
H 1.0 3.4 0.7
H 2.2 2.6 -0.3

Bond lengths, start to saddle to product (Å; atoms in order): O3–C4 1.37, 1.49, 3.56; S5–H15 1.34, 1.74, 2.87; O3–H15 2.68, 1.16, 0.96